Calculated barriers (gas phase, no zero-point energy)

Reactant: C=CC(C)(C#CCP)SC
Product: C/C=C(/C)C#CCP.C=S
Barrier: 40.0 ± 0.7 kcal/mol

Reactant: C=CC(C)(C#CCP)SC
Product: C/C=C(\C)C#CCP.C=S
Barrier: 42.3 ± 0.7 kcal/mol

Reactant: C=CC(C)(C#CCP)SC
Product: C=CC(C)=C=CCP.C=S
Barrier: 43.0 ± 0.7 kcal/mol

Reactant: C=CC(C)(C#CCP)SC
Product: CS[C@]1(C)C(=C=CP)[C@H]1C
Barrier: 55.2 ± 0.7 kcal/mol

Reactant: CC/C(=C\O)CSC
Product: C=C(CC)CO.C=S
Barrier: 47.3 ± 0.6 kcal/mol

Reactant: CC/C(=C\O)CSC
Product: C=C(C=O)CC.CS
Barrier: 62.1 ± 0.6 kcal/mol

Reactant: CC/C(=C\O)CSC
Product: C.C=C(C=O)CSC
Barrier: 67.8 ± 0.6 kcal/mol

Reactant: CC/C(=C\O)CSC
Product: CCC(C=O)CSC
Barrier: 67.9 ± 0.6 kcal/mol

Reactant: CC/C(=C\O)CSC
Product: CCC(C)(C=[OH+])C[S-]
Barrier: 78.3 ± 2.1 kcal/mol

Reactant: CC/C(=C\O)CSC
Product: CC[C@H]1CSC[C@@H]1O
Barrier: 94.3 ± 0.6 kcal/mol